Calculated reactions (electronic energies, gas phase; closed-shell steps only; from a machine-learned potential)

product, barrier (kcal/mol)

Start: C#CCOC(=S)CCF
C=C=CSC(=O)CCF	33.6 ± 0.6
C#CCO.FCC=C=S	77.5 ± 0.6

---

Start: CC(=S)OCOC(F)(F)F
CC(=O)SCOC(F)(F)F	50.8 ± 0.7
C=O.CC(=S)OC(F)(F)F	64.0 ± 0.7
C=C(S)OCOC(F)(F)F	65.2 ± 0.7
C=O.CC(=O)SC(F)(F)F	85.2 ± 0.7

---

Start: CC(=O)COC(=S)CCF
C=C(C)OSC(=O)CCF	57.6 ± 2.1
C/C(O)=C\OC(=S)CCF	68.3 ± 0.7
C=CC(=S)OCC(C)=O.F	70.9 ± 0.7
CC1=COC(CCF)SO1	75.2 ± 0.7
CC(=O)CO.FCC=C=S	80.6 ± 0.7
CC1CO/C(=C/CF)SO1	82.2 ± 0.7
C[C@@]1(O)COC(=S)[C@@H]1CF	86.2 ± 0.7
O=C(CO)CC(=S)CCF	95.6 ± 0.7

---

Start: C#CCCOC(C)=S
C#CC=C.CC(=O)S	46.2 ± 0.6
C#CCCSC(C)=O	50.8 ± 0.6
CC1OCC=C=CS1	52.3 ± 0.6
CC1(S)C=C=CCO1	53.3 ± 2.1
C=C=CC(C)=S.C=O	64.9 ± 0.7
C#CCCOC(=C)S	65.0 ± 0.6
C#CC=C.CC(O)=S	69.6 ± 0.6
CC(=O)SC=C1CC1	73.7 ± 0.6

---

Start: S=C(CCc1ccccc1)OCCl
ClCO[C@@]12CCC3=C[C@@H](C=C[C@@H]31)S2	56.2 ± 1.0

---

Start: CC(C)COC(=S)Cc1ccc(N)cc1
CC(C)COC(=S)CC1=CCC(=N)C=C1	89.4 ± 1.1

---

Start: N#CCCC(=S)OCC(F)(F)F
C=C=NSC(=C)OCC(F)(F)F	60.1 ± 0.9
N#CC/C=C(\S)OCC(F)(F)F	66.7 ± 0.8
F.N#CCCC(=S)OC=C(F)F	80.0 ± 0.8
N#CCC[C]S.O=CC(F)(F)F	88.1 ± 0.8
C#N.C=CC(=S)OCC(F)(F)F	88.4 ± 2.2
N#CCCC(=S)OC(F)(F)CF	92.9 ± 0.9
C=O.N#CCCC(=S)C(F)(F)F	109.0 ± 0.8

---

Start: CC(=S)OCCN
CC1([S-])[NH2+]CCO1	19.9 ± 0.5
C=CN.CC(=O)S	47.3 ± 0.5
CC(=O)SCCN	48.5 ± 0.5
C=C(S)OCCN	63.5 ± 0.5
C=COC(C)=S.N	70.9 ± 0.5
CC=S.NCC=O	74.3 ± 0.5
CC1OCCNS1	75.2 ± 0.5
C=C=S.NCCO	79.4 ± 0.5